Easiest reactions found, calculated (gas phase, electronic energies; reactants and products apart; closed-shell steps only)

From C/C=N/C(N)=S.ClC1OS1
1. C/C=N/C(N)=S=O.S=CCl; barrier 68 ± 3 kJ/mol, ΔE = -30 ± 3 kJ/mol
2. C[C@H](/N=C(/N)S)[C@]1(Cl)OS1; barrier 149 ± 3 kJ/mol, ΔE = -62 ± 3 kJ/mol
From C#[N+][O-].CC(=O)OC(C)Br
1. CC(=O)O/N=C\OC(C)Br; barrier 175 ± 3 kJ/mol, ΔE = -98 ± 3 kJ/mol
2. [CH]N(O)CC(Br)OC(C)=O; barrier 342 ± 3 kJ/mol, ΔE = 57 ± 3 kJ/mol
From CC(Br)S(C)(=O)=O
1. Br.C=CS(C)(=O)=O; barrier 261 ± 2 kJ/mol, ΔE = 94 ± 2 kJ/mol
2. CC(Br)=S(C)(=O)O; barrier 263 ± 2 kJ/mol, ΔE = 204 ± 2 kJ/mol
3. C=S(=O)(O)C(C)Br; barrier 268 ± 2 kJ/mol, ΔE = 191 ± 2 kJ/mol
4. CC(C)S(=O)(=O)Br; barrier 323 ± 3 kJ/mol, ΔE = -27 ± 2 kJ/mol
5. CS(=O)(=O)CCBr; barrier 363 ± 2 kJ/mol, ΔE = -1 ± 2 kJ/mol
From NCPN.O[C@@H]1[C@@H]2O[C@H]12
1. NC[PH](N)=CC(O)C=O; barrier 162 ± 3 kJ/mol, ΔE = -228 ± 3 kJ/mol
From C=CC(=C)C.ClCCBr
1. CC(C)=CCC(Cl)CBr; barrier 216 ± 9 kJ/mol, ΔE = -97 ± 3 kJ/mol
2. C/C=C(/C)CC(Cl)CBr; barrier 218 ± 9 kJ/mol, ΔE = -91 ± 3 kJ/mol
3. C/C=C(/C)CC(Br)CCl; barrier 223 ± 9 kJ/mol, ΔE = -93 ± 3 kJ/mol
4. CC(C)=CCC(Br)CCl; barrier 225 ± 3 kJ/mol, ΔE = -102 ± 3 kJ/mol
5. C=CC(C)(C)C(Cl)CBr; barrier 346 ± 3 kJ/mol, ΔE = -82 ± 3 kJ/mol
6. C=C(C)CCC(Br)CCl; barrier 347 ± 3 kJ/mol, ΔE = -95 ± 3 kJ/mol
7. C=C(C)CCC(Cl)CBr; barrier 351 ± 3 kJ/mol, ΔE = -94 ± 3 kJ/mol
From CN1CCC=NOC1=O
1. CN1CC=C[N-][OH+]C1=O; barrier 255 ± 3 kJ/mol, ΔE = 205 ± 3 kJ/mol
2. CN1CCC(=N)OC1=O; barrier 259 ± 3 kJ/mol, ΔE = -201 ± 3 kJ/mol
3. C[NH+]1CC=C[N-]OC1=O; barrier 265 ± 3 kJ/mol, ΔE = 192 ± 3 kJ/mol
4. CN(C=O)C/C=C\N=O; barrier 270 ± 3 kJ/mol, ΔE = 108 ± 3 kJ/mol
From C=C(CNO)NN
1. C/C(CN[O-])=[NH+]/N; barrier 140 ± 2 kJ/mol, ΔE = 118 ± 2 kJ/mol
2. C/C(CNO)=N\N; barrier 170 ± 2 kJ/mol, ΔE = -39 ± 2 kJ/mol
3. CC1(NN)CN1O; barrier 243 ± 2 kJ/mol, ΔE = 40 ± 2 kJ/mol
4. C/C(CNO)=N/N; barrier 246 ± 2 kJ/mol, ΔE = -39 ± 2 kJ/mol
5. C=C(C=N)NN.O; barrier 263 ± 2 kJ/mol, ΔE = -119 ± 2 kJ/mol
6. C=C(NN)NCO; barrier 340 ± 9 kJ/mol, ΔE = -134 ± 2 kJ/mol
From CC(Br)OC(F)(F)F
1. Br.C=COC(F)(F)F; barrier 217 ± 2 kJ/mol, ΔE = 90 ± 2 kJ/mol
2. C=CBr.OC(F)(F)F; barrier 273 ± 2 kJ/mol, ΔE = 73 ± 2 kJ/mol
3. CC(F)Br.O=C(F)F; barrier 299 ± 2 kJ/mol, ΔE = 41 ± 2 kJ/mol
4. FC(F)(F)OCCBr; barrier 318 ± 2 kJ/mol, ΔE = 5 ± 2 kJ/mol
5. CC=O.FC(F)(F)Br; barrier 369 ± 2 kJ/mol, ΔE = 95 ± 2 kJ/mol